Isomers by computed energy, kcal/mol (gas phase, electronic energies; best shapes found; ±0.6 kcal/mol)

CC/C=C(\C)OC(C)NC=N < CC/C(C=N)=C(\C)OC(C)N < C[C@H](N)O[C@@H](C)C1(C=N)CC1
0, 1, 15

---

C=C1SC2CCC(C#N)=C12 < C=C=C=C(C#N)CCC=S < C=C=C1SC2CCC1=C=N2
0, 35, 68

---

C=CC1PC1=C=CN < PC1C#CC=NCC1 < C1=CNCCC2PC=12 < [C-]1=C[NH2+]CCC2P=C12
0, 5, 9, 30

---

C/C(C#CC(C)O)=C/Cl < CC=C=C(O)/C(C)=C\Cl < CC(O)=C=C=C(C)CCl < CC=C=C=C(C)C(O)Cl < CC(=C=C1CC1O)CCl
0, 1, 2, 4, 20

---

C[C@H]1[C@@H](N)NCC1(C)C < CC(C=N)C(C)(C)CN < C=N[C@H](N)[C@H](C)C(C)C
0, 9, 14

---

CCOSC(C)=O < CC1(O)CCOS1 < CC(=O)CCOS < C/C(O)=C/COS < C=C(O)CCOS
0, 3, 10, 19, 21

---

CCSC(C)OC=O ≈ C[C@H]1O[C@H](O)CCS1 < CC(O)SCCC=O < C=CSCCC(O)O < C=C[C@@H](O)O[C@H](C)S ≈ C=COC(O)CCS
0, 0, 11, 15, 23, 23

---

C[C@H]1C=C(O)[C@@H](P(C)Cl)C1 < CC#C[C@H](O)[C@H](C)P(C)Cl < C/C=C1/O[C@@H]1[C@H](C)P(C)Cl
0, 33, 39

---

C=C1[C@H](N)O[C@H](F)[C@@H]1C < C=C(C=N)[C@@H](C)[C@H](O)F < C[C@H]1[C@@H](F)O[C@H]2N[C@@]12C < C/C(=C1\C[C@@H]1N)[C@H](O)F
0, 11, 14, 34

---

C=N/C(=N\C=C=O)NC < C/N=C(\N=C=C=O)NC < C=[NH+]/C(=N/C)[N-]C=C=O
0, 24, 36